Lowest calculated barriers found (gas phase, electronic energies; products in contact)

Reactions of C/C=C1/NC(O)N1ON

| product | barrier (eV) | reaction energy (eV) | kind |
|---|---|---|---|
| C/C=C1\[N-]C(O)N1.[NH2+]=O | 0.64 ± 0.09 | +0.23 ± 0.09 | dissociation |
| CC/C(=N\ON)NC=O | 1.58 ± 0.03 | -1.36 ± 0.03 |  |

Reactions of N[C@H]1OCC[C@H]1/C=C/F

| product | barrier (eV) | reaction energy (eV) | kind |
|---|---|---|---|
| N=CC(/C=C/F)CCO | 2.29 ± 0.03 | +0.41 ± 0.03 |  |